Computed reactions, easiest found (electronic energies, gas phase; products apart; closed-shell steps only; ±0.7 kcal/mol)

CN(N)C1=C(CP)OCO1
* C=NC1=C(CP)OCO1.N, energy change -14.5 kcal/mol   activation energy 72.2 kcal/mol